Lowest calculated barriers found (electronic energies, gas phase; reactants and products apart; closed-shell steps only; from a machine-learned potential)

Start: C[C@@]12CS[C@@H]1ON2

| product | reaction energy (kcal/mol) | barrier (kcal/mol) |
|---|---|---|
| CC1(N[O-])C=[S+]C1 | 22 ± 1 | 40 ± 2 |
| C=S.CC1=CON1 | 35 ± 1 | 48 ± 1 |

Start: CNC1=C2SSCC[C@@H]2[C@H]1C

| product | reaction energy (kcal/mol) | barrier (kcal/mol) |
|---|---|---|
| C/C=C(\NC)C1=CCCSS1 | -3 ± 1 | 36 ± 1 |
| C/[NH+]=C1\C(=S)[C@H](CC[S-])[C@H]1C | 41 ± 2 | 44 ± 2 |
| CCC1CCSSC1=C=NC | 2 ± 1 | 90 ± 1 |

Start: CC[C@@](C)(Cl)[C@@H](C)C(O)O

| product | reaction energy (kcal/mol) | barrier (kcal/mol) |
|---|---|---|
| CC/C(C)=C(\C)C(O)O.Cl | 19 ± 1 | 45 ± 1 |
| C/C=C(\C)C(C)C(O)O.Cl | 15 ± 1 | 51 ± 1 |
| C/C=C(/C)C(C)C(O)O.Cl | 19 ± 1 | 54 ± 1 |
| CCC(C)(C)C(Cl)C(O)O | 0 ± 1 | 58 ± 1 |
| CCC(C)(Cl)/C(C)=C/O.O | 16 ± 1 | 68 ± 1 |
| CCC(C)(Cl)/C(C)=C\O.O | 18 ± 1 | 72 ± 1 |

Start: COC1=CPC1.ClC1=CCOC1

| product | reaction energy (kcal/mol) | barrier (kcal/mol) |
|---|---|---|
| CO[C@@]1([C@@H]2COC[C@H]2Cl)C=PC1 | -21 ± 1 | 23 ± 1 |
| COC1=CP[C@@H]1[C@@H]1COC[C@H]1Cl | -26 ± 1 | 36 ± 1 |
| COC1=CP[C@@H]1[C@@]1(Cl)CCOC1 | -27 ± 1 | 38 ± 1 |